Calculated start, saddle point and product (gas phase, electronic energies; ±2 kJ/mol)

C=C(N)OC1=CC1 → C=C=CCC(N)=O

14
reactant, positions in Å
C -1.6 0.7 -0.1
C -1.2 -0.5 -0.1
N -1.9 -1.7 -0.2
O 0.2 -0.9 -0.2
C 1.1 0.1 -0.1
C 1.5 1.3 0.2
C 2.5 0.2 -0.0
H -2.7 0.9 -0.0
H -1.0 1.6 -0.2
H -2.9 -1.6 0.1
H -1.5 -2.4 0.4
H 1.3 2.3 0.4
H 3.1 -0.1 0.8
H 3.1 0.2 -0.9

14
transition state, 163 kJ/mol above the reactant
C -1.4 0.8 -0.4
C -1.1 -0.5 -0.4
N -1.8 -1.5 0.2
O 0.2 -0.9 -0.7
C 1.1 0.1 -0.1
C 0.6 1.2 0.4
C 2.5 -0.1 0.0
H -2.3 1.1 0.0
H -1.0 1.4 -1.2
H -2.6 -1.2 0.7
H -1.2 -2.2 0.7
H 0.9 2.1 0.8
H 2.9 -0.6 0.9
H 3.2 0.3 -0.7

14
product, -222 kJ/mol relative to the reactant
C -1.1 0.7 -0.7
C -0.9 -0.8 -0.8
N -1.1 -1.5 0.3
O -0.7 -1.4 -1.9
C 1.1 0.8 0.5
C 0.0 1.4 0.1
C 2.2 0.2 0.9
H -2.0 0.9 -0.3
H -1.1 1.1 -1.7
H -1.0 -1.0 1.2
H -0.8 -2.5 0.3
H -0.1 2.4 0.3
H 2.3 -0.3 1.8
H 3.1 0.2 0.2

Bond lengths, start to saddle to product (Å; atoms in order): O4-C5 1.33, 1.47, 3.67; C6-C7 1.54, 2.30, 2.61; C1-C6 3.17, 2.24, 1.51